Computed reactions, easiest found (gas phase, no zero-point energy; reactants and products apart; from a machine-learned potential)

reactant: C=CN(C)C.[N-]=[N+]=NC(=O)CS
product: CN(C)C1CN=NN1C(=O)CS
reaction energy: -25 ± 1 kcal/mol
barrier: 13 ± 1 kcal/mol

reactant: CCC(F)=C=C(C)Br
product: Br.CC#C/C(F)=C/C
reaction energy: +15 ± 1 kcal/mol
barrier: 39 ± 1 kcal/mol

reactant: CCC(F)=C=C(C)Br
product: CC#CC(F)(Br)CC
reaction energy: -1 ± 1 kcal/mol
barrier: 41 ± 1 kcal/mol

reactant: CCC(F)=C=C(C)Br
product: Br.C=C=C=C(F)CC
reaction energy: +27 ± 1 kcal/mol
barrier: 52 ± 2 kcal/mol

reactant: CCC(F)=C=C(C)Br
product: C=C(Br)C#CCC.F
reaction energy: +12 ± 1 kcal/mol
barrier: 65 ± 1 kcal/mol

reactant: CCC(F)=C=C(C)Br
product: CC=C=C=C(C)Br.F
reaction energy: +17 ± 1 kcal/mol
barrier: 69 ± 1 kcal/mol

reactant: C=C(C#CCCO)C=O
product: C=C=CC(=C)C=O.C=O
reaction energy: +21 ± 1 kcal/mol
barrier: 46 ± 1 kcal/mol

reactant: C=C(C#CCCO)C=O
product: CC(=C=C1CC1O)C=O
reaction energy: +15 ± 1 kcal/mol
barrier: 72 ± 1 kcal/mol

reactant: C=C(C#CCCO)C=O
product: C=C(C=O)/C=C1\CCO1
reaction energy: -8 ± 1 kcal/mol
barrier: 76 ± 1 kcal/mol

reactant: C=C(C#CCCO)C=O
product: C=C(C#CC)C=O.C=O
reaction energy: +18 ± 1 kcal/mol
barrier: 95 ± 1 kcal/mol